Calculated reaction energies (gas phase, no zero-point energy; products apart; ±0.3 kcal/mol)

F/[CH:1]=C\[CH2:2][Cl:3] → F[CH:1](C=[CH2:2])[Cl:3] ([1,3] shift of a group): broken C2–Cl3; formed C1–Cl3; ΔE -0.5 kcal/mol

F/C=[CH:1]\[CH2:2][Cl:3] → FC=[C:1]=[CH2:2].[ClH:3] (loss of hydrogen chloride): broken C1–H4, C2–Cl3; formed Cl3–H4; ΔE 33.6 kcal/mol

ClC/[CH:2]=[CH:1]\[F:3] → ClC[C:2](=[CH2:1])[F:3] (rearrangement): broken C1–F3, C2–H4; formed C1–H4, C2–F3; ΔE -1.6 kcal/mol